Calculated reactions (gas phase, electronic energies; closed-shell steps only)

Start: C[C@H](CO)[C@](C)(CN)[SiH](C)C

| product | barrier (kJ/mol) |
|---|---|
| C.C[C@@H]1CO[Si@H](C)[C@@]1(C)CN | 191 ± 3 |
| C/C(CO)=C(\C)[SiH](C)C.CN | 327 ± 9 |
| C.C[SiH](C)C(C)(/C=C/O)CN | 372 ± 9 |
| C=O.CCC(C)(CN)[SiH](C)C | 383 ± 3 |
| C=N.C[C@H](CO)[C@@H](C)[SiH](C)C | 420 ± 3 |

Start: CC(=O)C1=CCC=CC1

| product | barrier (kJ/mol) |
|---|---|
| C/C(O)=C1/C=C[C@H]2C[C@@H]12 | 247 ± 8 |
| CC(=O)C1=CC[C@H]2C[C@@H]12 | 281 ± 2 |
| CC(=O)[C@H]1C=C[C@H]2C[C@H]21 | 291 ± 2 |